Calculated reaction path (gas phase, electronic energies; ±0.5 kcal/mol)

O=C1CNCCS1 → C=NCCS.[C-]#[O+] (loss of carbon monoxide)

Reactant (Å):
O -1.255 -1.290 -2.272
C -0.784 -0.778 -1.287
C 0.489 0.051 -1.352
N 1.218 0.295 -0.126
C 0.380 0.837 0.929
C -0.608 -0.162 1.501
S -1.675 -0.928 0.240
H 0.190 1.013 -1.780
H 1.136 -0.432 -2.081
H 1.673 -0.552 0.188
H 1.020 1.196 1.737
H -0.151 1.699 0.523
H -0.078 -0.959 2.022
H -1.283 0.317 2.209

Transition state (Å), 54.4 kcal/mol above it:
O -1.937 -0.835 -2.540
C -1.099 -0.490 -1.847
C 1.016 0.351 -1.348
N 1.000 -0.017 -0.106
C 0.295 0.737 0.936
C -0.523 -0.266 1.724
S -1.297 -1.409 0.526
H 0.750 1.365 -1.601
H 1.499 -0.277 -2.080
H 1.066 -1.015 0.087
H 1.022 1.287 1.539
H -0.365 1.443 0.434
H 0.117 -0.824 2.410
H -1.272 0.255 2.318

Product (Å), at 21.5 kcal/mol:
O -1.678 -1.127 -2.884
C -1.632 -0.037 -2.594
C 1.866 0.589 -0.746
N 0.752 0.062 -0.455
C -0.049 0.727 0.558
C -0.439 -0.258 1.647
S -1.525 -1.583 1.055
H 2.230 1.508 -0.278
H 2.495 0.116 -1.492
H -0.739 -1.938 0.032
H 0.489 1.571 1.010
H -0.951 1.103 0.074
H 0.452 -0.689 2.102
H -1.000 0.258 2.425

Changing bonds at start, saddle and product (Å; atoms numbered as listed): C2–C3 1.52, 2.33, 4.01; C2–S7 1.77, 2.55, 3.97; N4–H10 1.01, 1.02, 2.54; S7–H10 3.37, 2.44, 1.34